Calculated start, saddle point and product (gas phase, electronic energies; ±0.6 kcal/mol)

O=NCC#CCOCCl → C=C=CCN=O.O=CCl

Start (Å)
O -0.6 -2.9 0.5
N -0.1 -3.2 -0.5
C 0.2 -2.1 -1.5
C -0.2 -0.8 -1.1
C -0.5 0.3 -0.7
C -0.8 1.6 -0.1
O 0.2 2.2 0.6
C 0.7 1.6 1.7
Cl 2.1 0.5 1.4
H 1.3 -2.2 -1.7
H -0.3 -2.4 -2.5
H -1.1 2.3 -0.9
H -1.7 1.5 0.5
H 1.0 2.3 2.4
H -0.1 0.9 2.1

Saddle point (Å), 43.8 kcal/mol above the start
O -0.6 -3.7 -0.0
N -0.6 -2.6 0.4
C -1.0 -1.6 -0.6
C -0.2 -0.4 -0.5
C 0.6 0.4 -1.1
C 1.3 1.6 -0.9
O 1.0 1.8 1.0
C 0.0 1.1 1.5
Cl -1.6 1.9 1.5
H -1.0 -2.0 -1.6
H -2.0 -1.4 -0.4
H 0.8 2.5 -1.2
H 2.3 1.6 -0.8
H 0.2 0.6 2.4
H -0.2 0.1 0.7

Product (Å), -5.9 kcal/mol from the start
O -0.1 -3.6 -0.5
N -0.8 -2.7 0.0
C -1.2 -1.7 -0.9
C -0.9 -0.3 -0.3
C 0.0 0.4 -0.7
C 1.0 1.2 -1.2
O 1.8 2.4 2.2
C 0.9 1.6 2.2
Cl -0.8 2.1 2.5
H -0.7 -1.8 -1.9
H -2.3 -1.8 -1.1
H 0.7 2.0 -1.9
H 2.0 1.2 -0.8
H 1.0 0.6 2.0
H -1.5 -0.0 0.6

Changing bonds at start, saddle and product (Å; atoms numbered as listed): C6-O7 1.42, 1.88, 3.71; C8-H15 1.09, 1.33, 3.35; C4-H15 3.68, 1.33, 1.08